Lowest calculated barriers found (gas phase, electronic energies; reactants and products apart; closed-shell steps only)

reactant: B/N=C(/C)N.NC(F)(Cl)CF
product: BN[C@@](C)(N)N[C@](F)(Cl)CF
barrier: 37 ± 1 kcal/mol
reaction energy: -9 ± 1 kcal/mol

---

reactant: C#CC(O)[SiH3].CC1(Br)C=NC1
product: C[C@@]1(Br)CN[C@H]1C=C=C(O)[SiH3]
barrier: 26 ± 1 kcal/mol
reaction energy: -32 ± 1 kcal/mol

reactant: C#CC(O)[SiH3].CC1(Br)C=NC1
product: C=C([C@H](O)[SiH3])[C@@H]1N=C[C@]1(C)Br
barrier: 33 ± 1 kcal/mol
reaction energy: -42 ± 1 kcal/mol

reactant: C#CC(O)[SiH3].CC1(Br)C=NC1
product: C[C@@]1(Br)C=N[C@@H]1/C=C/[C@@H](O)[SiH3]
barrier: 35 ± 1 kcal/mol
reaction energy: -41 ± 1 kcal/mol

reactant: C#CC(O)[SiH3].CC1(Br)C=NC1
product: C=C([C@@H](O)[SiH3])[C@@H]1N=C[C@]1(C)Br
barrier: 36 ± 1 kcal/mol
reaction energy: -40 ± 1 kcal/mol

reactant: C#CC(O)[SiH3].CC1(Br)C=NC1
product: C=C([C@@H](O)[SiH3])[C@@H]1N=C[C@@]1(C)Br
barrier: 37 ± 1 kcal/mol
reaction energy: -41 ± 1 kcal/mol

reactant: C#CC(O)[SiH3].CC1(Br)C=NC1
product: C#CC(O)[SiH2]N1CC(C)(Br)C1
barrier: 45 ± 1 kcal/mol
reaction energy: -41 ± 1 kcal/mol

reactant: C#CC(O)[SiH3].CC1(Br)C=NC1
product: C=C1[C@@H](O)[SiH2]N2C[C@](C)(Br)[C@@H]12
barrier: 50 ± 1 kcal/mol
reaction energy: -70 ± 1 kcal/mol

---

reactant: CC(=O)[C@@H](C)[C@@](O)(Cl)[C@H](C)S
product: CC(=O)[C@@H](C)C(=O)[C@H](C)S.Cl
barrier: 31 ± 1 kcal/mol
reaction energy: 8 ± 1 kcal/mol

reactant: CC(=O)[C@@H](C)[C@@](O)(Cl)[C@H](C)S
product: C=C[C@](O)(Cl)[C@H](C)C(C)=O.S
barrier: 71 ± 2 kcal/mol
reaction energy: 20 ± 1 kcal/mol

reactant: CC(=O)[C@@H](C)[C@@](O)(Cl)[C@H](C)S
product: C=C[C@@](O)(Cl)[C@H](C)S.CC=O
barrier: 79 ± 1 kcal/mol
reaction energy: 33 ± 1 kcal/mol

reactant: CC(=O)[C@@H](C)[C@@](O)(Cl)[C@H](C)S
product: CC(=O)C(C)/C(Cl)=C(\C)S.O
barrier: 85 ± 1 kcal/mol
reaction energy: 16 ± 1 kcal/mol

reactant: CC(=O)[C@@H](C)[C@@](O)(Cl)[C@H](C)S
product: CC(S)C(=O)Cl.CCC(C)=O
barrier: 93 ± 1 kcal/mol
reaction energy: 10 ± 1 kcal/mol

---

reactant: BC1CCO1.C1=[NH+][SiH-]CO1
product: C=[SiH]/[NH+]=C\O[BH2-]C1CCO1
barrier: 9 ± 1 kcal/mol
reaction energy: -41 ± 1 kcal/mol

reactant: BC1CCO1.C1=[NH+][SiH-]CO1
product: BC(O)CC.C1=[N+]=[Si-]CO1
barrier: 55 ± 1 kcal/mol
reaction energy: -29 ± 1 kcal/mol

reactant: BC1CCO1.C1=[NH+][SiH-]CO1
product: [BH2-](C1CCO1)[O+]1CN=[SiH]C1
barrier: 59 ± 1 kcal/mol
reaction energy: -10 ± 1 kcal/mol

---

reactant: CCN(N)C/C(O)=N\C
product: CCN(N)CC(=O)NC
barrier: 34 ± 1 kcal/mol
reaction energy: -15 ± 1 kcal/mol

---

reactant: O/C(=C/Br)C1CC1
product: O=C(CBr)C1CC1
barrier: 51 ± 1 kcal/mol
reaction energy: -13 ± 1 kcal/mol

reactant: O/C(=C/Br)C1CC1
product: C=C/C=C(/O)CBr
barrier: 61 ± 2 kcal/mol
reaction energy: -11 ± 1 kcal/mol

---

reactant: C=CC/C=C/C1CC1
product: C=CC/C=C/CC=C
barrier: 61 ± 2 kcal/mol
reaction energy: -5 ± 1 kcal/mol

reactant: C=CC/C=C/C1CC1
product: C#CC1CC1.C=CC
barrier: 70 ± 1 kcal/mol
reaction energy: 34 ± 1 kcal/mol

reactant: C=CC/C=C/C1CC1
product: C[C@@H]1C[C@H]1C=C1CC1
barrier: 72 ± 1 kcal/mol
reaction energy: 13 ± 1 kcal/mol

reactant: C=CC/C=C/C1CC1
product: C#C.C=CCC1CC1
barrier: 73 ± 1 kcal/mol
reaction energy: 40 ± 1 kcal/mol

reactant: C=CC/C=C/C1CC1
product: C=C/C=C/CC1CC1
barrier: 77 ± 1 kcal/mol
reaction energy: -4 ± 1 kcal/mol

reactant: C=CC/C=C/C1CC1
product: C/C=C/C=C/C1CC1
barrier: 77 ± 1 kcal/mol
reaction energy: -7 ± 1 kcal/mol

reactant: C=CC/C=C/C1CC1
product: C1=CC(C2CC2)CC1
barrier: 103 ± 1 kcal/mol
reaction energy: -18 ± 1 kcal/mol

reactant: C=CC/C=C/C1CC1
product: C1=C(C2CC2)CCC1
barrier: 104 ± 1 kcal/mol
reaction energy: -20 ± 1 kcal/mol

---

reactant: CC/C(C)=N\N=C(/Cl)CO
product: C=O.Cl.[C-]#[N+]/N=C(/C)CC
barrier: 48 ± 1 kcal/mol
reaction energy: 49 ± 1 kcal/mol

reactant: CC/C(C)=N\N=C(/Cl)CO
product: C[C@@H]1CC[C@@](Cl)(CO)N=N1
barrier: 111 ± 1 kcal/mol
reaction energy: -1 ± 1 kcal/mol

---

reactant: CS(=O)(=O)/C=C(\c1ccncc1)C1CC1
product: C=S(=O)(O)/C=C(\c1ccncc1)C1CC1
barrier: 64 ± 1 kcal/mol
reaction energy: 47 ± 1 kcal/mol

---

reactant: COC/C=C(\c1cccs1)C1CC1
product: CO/C=C/C(=C1\CC=CS1)C1CC1
barrier: 42 ± 1 kcal/mol
reaction energy: 11 ± 1 kcal/mol

reactant: COC/C=C(\c1cccs1)C1CC1
product: C=C/C=C(\CCOC)c1cccs1
barrier: 59 ± 2 kcal/mol
reaction energy: -12 ± 1 kcal/mol

---

reactant: CN[C@@H](N)[C@H](C)N
product: CC(N)C=N.CN
barrier: 57 ± 1 kcal/mol
reaction energy: 17 ± 1 kcal/mol

reactant: CN[C@@H](N)[C@H](C)N
product: C/N=C/C(C)N.N
barrier: 58 ± 1 kcal/mol
reaction energy: 10 ± 1 kcal/mol

reactant: CN[C@@H](N)[C@H](C)N
product: C=CC(N)NC.N
barrier: 77 ± 1 kcal/mol
reaction energy: 18 ± 1 kcal/mol

---

reactant: C[C@]1(Cl)C[C@@]1(C)S
product: C=C(C)C(C)=S.Cl
barrier: 38 ± 1 kcal/mol
reaction energy: 1 ± 1 kcal/mol

reactant: C[C@]1(Cl)C[C@@]1(C)S
product: C=C(C)C(C)(S)Cl
barrier: 42 ± 1 kcal/mol
reaction energy: -7 ± 1 kcal/mol

reactant: C[C@]1(Cl)C[C@@]1(C)S
product: CC(=S)CC(C)Cl
barrier: 58 ± 1 kcal/mol
reaction energy: -14 ± 1 kcal/mol

reactant: C[C@]1(Cl)C[C@@]1(C)S
product: CC(=S)C(C)(C)Cl
barrier: 60 ± 1 kcal/mol
reaction energy: -14 ± 1 kcal/mol

reactant: C[C@]1(Cl)C[C@@]1(C)S
product: C/C(Cl)=C(\C)CS
barrier: 62 ± 2 kcal/mol
reaction energy: -11 ± 1 kcal/mol

reactant: C[C@]1(Cl)C[C@@]1(C)S
product: C=C1CC1(C)S.Cl
barrier: 66 ± 1 kcal/mol
reaction energy: 27 ± 1 kcal/mol

reactant: C[C@]1(Cl)C[C@@]1(C)S
product: CC1=CC1(C)Cl.S
barrier: 80 ± 2 kcal/mol
reaction energy: 35 ± 1 kcal/mol

reactant: C[C@]1(Cl)C[C@@]1(C)S
product: C=C1CC1(C)Cl.S
barrier: 83 ± 2 kcal/mol
reaction energy: 31 ± 1 kcal/mol